Calculated relative energies of isomers, kcal/mol (gas phase, no zero-point energy; best shapes found; machine-learned potential, ±0.7 kcal/mol)

| isomer | energy |
|---|---|
| C=C(C)SC(=S)CC(C)=O | 0 |
| C=C(C)OC1SCC(=C)S1 | 10 |
| C=C(C)OC(=S)SC(=C)C | 14 |
| C[C-]1CCC2(C)OC(=S)[S+]12 | 38 |